Calculated barriers (gas phase, no zero-point energy; closed-shell steps only; machine-learned potential, ±0.5 kcal/mol)

reaction, barrier (kcal/mol)
CN(/C=C/N)C[SiH3]>>C/N=C\CN.C=[SiH2],62.3
CN(/C=C/N)C[SiH3]>>CN(/[C-]=C/[NH3+])C[SiH3],63.3
CN(/C=C/N)C[SiH3]>>CN(C[SiH3])CC=N,68.4
CC#CN(N)CC>>C=C.CC=C=NN,50.1